Calculated reactions, lowest barriers found (gas phase, electronic energies; relative to separate molecules; from a machine-learned potential, ±0.6 kcal/mol)

# C#CCC=C.CN=[N+]=[N-]
1. C#CCC1CN=NN1C; Ea = 19.4 kcal/mol, energy change -28.9 kcal/mol
2. C=CCc1cn(C)nn1; Ea = 19.8 kcal/mol, energy change -69.9 kcal/mol
3. C=CCc1cnnn1C; Ea = 20.4 kcal/mol, energy change -70.4 kcal/mol